[3,3] sigmatropic shift: 6 computed examples (gas phase, no zero-point energy; closed-shell steps only; from a machine-learned potential)

(barrier, reaction energy; kcal/mol)
C#C[C@@H](S)[C@](C)(O)N=S | C/C(O)=N/SC=C=CS | 12.2 ± 2.1 | -27.9 ± 2.1
C=C=C(OC#N)C(C)N | CC(N)C#CCN=C=O | 21.1 ± 0.6 | -25.4 ± 0.6
C=CC(C)(C)NC(=C)O | CC(C)=CCCC(=N)O | 32.5 ± 0.7 | -19.5 ± 0.6
C=C/C(OC=N)=C(/C)N | CC(N)=C=CCNC=O | 57.8 ± 0.6 | -1.4 ± 0.6
O=CC1CC=CS1 | C=CC1OC=CS1 | 67.2 ± 0.5 | 19.9 ± 0.5
C=C1CCC(=O)C1OC | C=C1COC(=C)C1OC | 69.8 ± 2.0 | 19.4 ± 0.4